Loss of water, calculated barrier and reaction energy (electronic energies, gas phase; products apart; closed-shell steps only; machine-learned potential)

(barrier, reaction energy; kcal/mol)
COC(C)(F)CC(C)(O)O | COC(C)(F)CC(C)=O.O | 49.2 ± 0.7 | 10.7 ± 0.7
C/N=N/C1(NCO)CS1 | C=NC1(/N=N/C)CS1.O | 56.8 ± 0.6 | 16.6 ± 0.6
O[C@@]12OCC[C@@H]1OCP2 | C1CC2OCP=C2O1.O | 60.5 ± 0.7 | 16.4 ± 0.6
CC1(C)C(=O)CCCN1O | CC1(C)N=CCCC1=O.O | 63.2 ± 0.7 | -24.6 ± 0.7
CO[C@@H]1C[C@@]1(S)C(=N)O | CO[C@@H]1C[C@@]1(S)C#N.O | 66.2 ± 0.6 | 12.0 ± 0.6
C=NC(=N)[C@@](C)(F)[C@H](Cl)CO | C=NC(=N)C(C)(F)C(=C)Cl.O | 71.7 ± 0.8 | 13.4 ± 0.8
CP(C)C(CC=O)CCO | C=CC(CC=O)P(C)C.O | 71.9 ± 0.7 | 10.9 ± 0.7
COC/C(C)=N/C(C)O | C=C/N=C(\C)COC.O | 72.4 ± 0.6 | 15.7 ± 0.6
CC(CC=O)CC(=O)O | CC(C=C=O)CC=O.O | 78.9 ± 0.4 | 38.7 ± 0.4
COC(=O)CC(CC=O)C(=O)O | COC(=O)CC(=C=O)CC=O.O | 80.0 ± 0.5 | 39.4 ± 0.5